Isomers, calculated energies in kJ/mol (gas phase, no zero-point energy; best shapes found; from a machine-learned potential, ±1.8 kJ/mol)

isomer,energy
C=C/C=C(\F)Cl,0
FC1CC=C1Cl,30
FC1=CCC1Cl,31
F[C@@]1(Cl)[C@H]2C[C@H]21,105